Easiest reactions found, calculated (gas phase, electronic energies; reactants and products apart; closed-shell steps only)

CC1(N)C=C1N.COC(S)C#N
- CO[C@H](C#N)S[C@H]1[C@H](N)[C@]1(C)N: ΔE = -172 ± 4 kJ/mol, activation energy 240 ± 4 kJ/mol  (addition)

CSO
- C=S.O: ΔE = 31 ± 1 kJ/mol, activation energy 238 ± 1 kJ/mol  (loss of water)